[R]CN=C=O with phosphaethene (addition): calculated barriers for 9 substituents R (electronic energies, gas phase; relative to separate molecules; lowest routes found; machine-learned potential)

R = phenoxy: C=P.O=C=NCOc1ccccc1 → O=C(CP)/N=C\Oc1ccccc1

barrier, reaction energy (kJ/mol)
bromo: 105 ± 2, -72 ± 2
phenoxy: 106 ± 4, -88 ± 4
dimethylamino: 106 ± 3, -107 ± 3
dimethylphosphino: 107 ± 3, -62 ± 3
chloro: 107 ± 2, -75 ± 2
ethyl: 111 ± 2, -63 ± 2
fluoromethyl: 118 ± 2, -53 ± 2
H: 120 ± 2, -49 ± 2
oxiranyl: 120 ± 3, -61 ± 3